Computed reactions, easiest found (gas phase, no zero-point energy; reactants and products apart)

# COC(=O)CCF.c1cc[nH]c1
→ CO[C@]1(CCF)O[C@@H]2C=C[C@H]1N2: barrier 42.2 ± 0.8 kcal/mol, reaction energy 32.0 ± 0.8 kcal/mol
→ CO/C(=C/CF)OC1C=CNC1: barrier 51.2 ± 0.8 kcal/mol, reaction energy 34.7 ± 0.8 kcal/mol
→ CO[C@](O)(CCF)[C@H]1C=CN=C1: barrier 51.9 ± 0.8 kcal/mol, reaction energy 22.4 ± 0.8 kcal/mol
→ CO.O=C(CCF)n1cccc1: barrier 53.6 ± 0.8 kcal/mol, reaction energy 7.7 ± 0.8 kcal/mol
→ COC(O)(CCF)n1cccc1: barrier 53.6 ± 0.8 kcal/mol, reaction energy 3.2 ± 0.8 kcal/mol
→ COC(=O)[C@H](CF)[C@@H]1C=CCN1: barrier 60.5 ± 0.8 kcal/mol, reaction energy 5.9 ± 0.8 kcal/mol
→ COC(=O)C[C@H](F)[C@@H]1C=CCN1: barrier 69.4 ± 0.8 kcal/mol, reaction energy 1.2 ± 0.8 kcal/mol
→ COC(O)(CCF)c1cc[nH]c1: barrier 74.3 ± 0.8 kcal/mol, reaction energy 1.1 ± 0.8 kcal/mol

---

# COC(=O)CCl.[SiH4]
→ COC(CCl)O[SiH3]: barrier 38.5 ± 0.5 kcal/mol, reaction energy -27.1 ± 0.5 kcal/mol
→ CO[SiH3].O=CCCl: barrier 41.7 ± 0.5 kcal/mol, reaction energy -11.7 ± 0.5 kcal/mol
→ CO.O=C([SiH3])CCl: barrier 69.8 ± 0.5 kcal/mol, reaction energy 13.4 ± 0.5 kcal/mol
→ COC(=O)C([SiH3])Cl.[H][H]: barrier 74.2 ± 0.5 kcal/mol, reaction energy 5.8 ± 0.5 kcal/mol
→ C.O=C(CCl)O[SiH3]: barrier 76.7 ± 0.5 kcal/mol, reaction energy -40.8 ± 0.5 kcal/mol

---

# COC(C)=O.[SiH4]
→ COC(C)O[SiH3]: barrier 39.5 ± 0.5 kcal/mol, reaction energy -23.9 ± 0.4 kcal/mol
→ CC=O.CO[SiH3]: barrier 46.1 ± 0.4 kcal/mol, reaction energy -10.0 ± 0.4 kcal/mol
→ CC(=O)[SiH3].CO: barrier 71.3 ± 0.5 kcal/mol, reaction energy 16.7 ± 0.4 kcal/mol
→ COC(C)(O)[SiH3]: barrier 72.2 ± 0.4 kcal/mol, reaction energy 4.9 ± 0.4 kcal/mol
→ C.CC(=O)O[SiH3]: barrier 76.5 ± 0.4 kcal/mol, reaction energy -41.3 ± 0.4 kcal/mol

---

# COC(=O)CCF.[SiH4]
→ COC(CCF)O[SiH3]: barrier 41.8 ± 0.6 kcal/mol, reaction energy -23.0 ± 0.6 kcal/mol
→ CO[SiH3].O=CCCF: barrier 46.8 ± 0.6 kcal/mol, reaction energy -9.8 ± 0.6 kcal/mol
→ CCC(=O)OC.F[SiH3]: barrier 66.2 ± 0.6 kcal/mol, reaction energy -51.3 ± 0.6 kcal/mol
→ CO.O=C([SiH3])CCF: barrier 73.1 ± 0.6 kcal/mol, reaction energy 16.6 ± 0.6 kcal/mol
→ C.O=C(CCF)O[SiH3]: barrier 78.2 ± 0.6 kcal/mol, reaction energy -41.1 ± 0.6 kcal/mol

---

# COC(=O)C[SiH3].[SiH4]
→ COC(C[SiH3])O[SiH3]: barrier 38.9 ± 0.5 kcal/mol, reaction energy -22.8 ± 0.5 kcal/mol
→ CO[SiH3].O=CC[SiH3]: barrier 45.9 ± 0.5 kcal/mol, reaction energy -10.9 ± 0.5 kcal/mol
→ COC(=O)C([SiH3])[SiH3].[H][H]: barrier 74.7 ± 0.5 kcal/mol, reaction energy 2.6 ± 0.5 kcal/mol

---

# CC(=O)CCOC(C)=O.[SiH4]
→ CC(=O)CCOC(C)O[SiH3]: barrier 41.0 ± 0.7 kcal/mol, reaction energy -23.2 ± 0.7 kcal/mol
→ CC(=O)CCO[SiH3].CC=O: barrier 45.6 ± 0.7 kcal/mol, reaction energy -11.4 ± 0.7 kcal/mol
→ CC(=O)CCO.CC(=O)[SiH3]: barrier 72.0 ± 0.7 kcal/mol, reaction energy 13.6 ± 0.7 kcal/mol
→ CC(=O)CC([SiH3])OC(C)=O.[H][H]: barrier 82.8 ± 0.7 kcal/mol, reaction energy 8.4 ± 0.7 kcal/mol